Substituent effects on [R]C(C=C)OCC=C, computed (gas phase, no zero-point energy; products apart; lowest routes found; machine-learned potential)

R = ethyl: C=CCOC(C=C)CC → C/C=C/CC.C=CC=O

R,barrier / kJ/mol,reaction energy / kJ/mol
silyl,171 ± 2,-21 ± 2
2-furyl,176 ± 2,-22 ± 2
cyano,181 ± 3,-23 ± 3
dihydroxyboryl,181 ± 3,0 ± 3
isopropenyl,185 ± 2,-18 ± 2
ethyl,186 ± 2,3 ± 2
chloromethyl,186 ± 3,-3 ± 3
carboxy,187 ± 2,-24 ± 2
benzyl,187 ± 2,5 ± 2
mercapto,188 ± 2,3 ± 2
2-hydroxyethyl,188 ± 2,1 ± 2
hydroxy,193 ± 1,20 ± 1
hydroxymethyl,194 ± 2,6 ± 2
difluoromethyl,196 ± 3,-4 ± 3
methyl,196 ± 1,2 ± 1
trifluoromethyl,196 ± 3,-7 ± 3
trimethylsilyl,198 ± 3,-12 ± 3
methylthio,203 ± 3,2 ± 3
bromo,213 ± 2,21 ± 2